Lowest calculated barriers found (gas phase, electronic energies; relative to the pair in contact; products in contact; machine-learned potential, ±0.6 kcal/mol)

{"reactant": "C#CCC(=O)F.C[S-]", "reactions_kcal_mol": [{"product": "C#C/C=C(\\[O-])F.CS", "reaction_energy": -7.6, "barrier": 2.6, "type": "hydrogen transfer between molecules"}, {"product": "[CH-]=C(CC(=O)F)SC", "reaction_energy": 7.4, "barrier": 13.4, "type": "addition"}, {"product": "CS/C=[C-]\\CC(=O)F", "reaction_energy": 7.9, "barrier": 14.1, "type": "addition"}]}


{"reactant": "C[S-].O=C(F)Cc1ccc(Cl)cc1", "reactions_kcal_mol": [{"product": "CS.[O-]/C(F)=C/c1ccc(Cl)cc1", "reaction_energy": -3.5, "barrier": 6.8, "type": "hydrogen transfer between molecules"}, {"product": "CSCC([O-])(F)c1ccc(Cl)cc1", "reaction_energy": 2.0, "barrier": 82.6}, {"product": "[CH-]=C(/C=C\\C(Cl)=C\\SC)CC(=O)F", "reaction_energy": 75.6, "barrier": 84.5}]}


{"reactant": "C[S-].O=C(F)COc1ccccc1", "reactions_kcal_mol": [{"product": "CS.[O-]/C(F)=C\\Oc1ccccc1", "reaction_energy": 2.6, "barrier": 7.4, "type": "hydrogen transfer between molecules"}, {"product": "CSCOc1ccccc1.[C-]#[O+].[F-]", "reaction_energy": -1.0, "barrier": 45.6, "type": "loss of fluoride"}]}


{"reactant": "CCCC(=O)F.C[S-]", "reactions_kcal_mol": [{"product": "CC/C=C(/[O-])F.CS", "reaction_energy": 9.2, "barrier": 11.8, "type": "hydrogen transfer between molecules"}, {"product": "CCCSC.[C-]#[O+].[F-]", "reaction_energy": 14.7, "barrier": 48.9, "type": "loss of fluoride"}, {"product": "C=C([O-])F.CCSC", "reaction_energy": 9.8, "barrier": 71.0, "type": "substitution at carbon"}]}